[1,3] hydrogen shift, calculated (gas phase, electronic energies; closed-shell steps only)

barrier, reaction energy in eV
CN1CCC1(C)S | C[NH+]1CCC1(C)[S-] | 1.17 ± 0.02 | 0.58 ± 0.02
C#CCOC(=S)CS(C)=O | C#CCO/C([S-])=C\[S+](C)O | 1.87 ± 0.03 | 0.68 ± 0.03
NC(=O)CC(=S)OCCl | N=C(O)CC(=S)OCCl | 2.03 ± 0.03 | 0.52 ± 0.03
NC(=O)COC(=S)CC(F)(F)F | N=C(O)COC(=S)CC(F)(F)F | 2.07 ± 0.04 | 0.54 ± 0.04
C=CCOC(=S)CC=O | C=CCO/C(S)=C\C=O | 2.36 ± 0.03 | 0.54 ± 0.03
COC(=S)CCCl | CO/C(S)=C\CCl | 2.62 ± 0.02 | 0.75 ± 0.02
COC(=S)CSC | CO/C(S)=C\SC | 2.66 ± 0.02 | 0.75 ± 0.02
COC(=S)CSC | CO/C(S)=C/SC | 2.86 ± 0.02 | 0.63 ± 0.02
COC(=S)CC(C)C | CO/C(S)=C/C(C)C | 2.92 ± 0.02 | 0.79 ± 0.02
O=C(O)COC(=S)CS | O=C(O)CO/C(S)=C/S | 2.94 ± 0.03 | 0.66 ± 0.03
O=C(O[SiH3])C(Cl)CCO | OCC/C(Cl)=C(\O)O[SiH3] | 3.29 ± 0.03 | 0.87 ± 0.03
CC1=C=C[C@@](C)(O)[C@H]([SiH3])N1 | CC1=N[C@@H]([SiH3])[C@](C)(O)C=C1 | 3.30 ± 0.03 | -1.90 ± 0.03
O=C(O)COC(=S)CS | O=C(O)/C=[O+]\C([S-])CS | 3.34 ± 0.03 | 2.63 ± 0.09
COC(=O)COC(C)=S | CO/C(O)=C\OC(C)=S | 3.50 ± 0.03 | 1.36 ± 0.03
C#CC(C=C)CC | C#C/C(=C\C)CC | 3.66 ± 0.01 | -0.29 ± 0.01